[1,5] shift of a group, calculated reaction energy and barrier (gas phase, electronic energies; closed-shell steps only; from a machine-learned potential)

(reaction energy, barrier; eV)
C=N/C(C)=C1\NN1C>>C/N=C1\NCN=C1C  -3.18 ± 0.02  0.85 ± 0.09
C/C(=C/C=C=O)CO>>C=C(C)/C=C\C(=O)O  -1.00 ± 0.01  1.14 ± 0.02
C=C/C(CC)=C1\CC1N>>CCC1=CCC/C1=C/N  -1.63 ± 0.03  1.34 ± 0.03
C=NC(F)=C=C(CN)OC>>COC/N=C(/F)C#CCN  -0.19 ± 0.03  1.93 ± 0.03
C=C/C(O)=C\C(C)OC>>C/C=C/C(O)=C\COC  0.07 ± 0.02  2.18 ± 0.02
C=C=C=C[C@@H]1C[C@H]1OC>>COC1C=CC#CCC1  -0.46 ± 0.02  2.22 ± 0.09
CC1=C(O)C(=O)CO1>>CC(=O)/C(O)=C1\CO1  1.76 ± 0.02  2.43 ± 0.02
C=C/N=C(/C)C(C)OC>>C/C=C(C)/N=C\COC  0.19 ± 0.03  2.50 ± 0.03
C=C(C)/C(N)=C/CSC>>C=C/C(N)=C(/C)CSC  0.07 ± 0.03  2.55 ± 0.09
C=C(F)C1=C(CC)C(O)ON1>>C=C1/C(=C(/F)CC)NOC1O  0.21 ± 0.03  3.25 ± 0.03
C/C=C1\N=CCC1F>>C=C/N=C1/[C@@H](C)[C@@H]1F  2.00 ± 0.02  3.29 ± 0.02
N=C/N=C/CCCl>>C=C/N=C\NCCl  0.30 ± 0.02  3.47 ± 0.09